Computed reactions, easiest found (gas phase, electronic energies; relative to separate molecules; ±0.8 kcal/mol)

# C1#[N+][CH-]CO1.C=NSCC#N
→ C=NSCC(=N)N1[C]CO[C]1: ΔE = 11.0 kcal/mol; Ea = 40.2 kcal/mol  (addition)